[R]C(Cl)CC(=O)OC (loss of hydrogen chloride): calculated barriers for 6 substituents R (electronic energies, gas phase; closed-shell steps only; lowest routes found; ±3 kJ/mol)

R = methylsulfonyl: COC(=O)CC(Cl)S(C)(=O)=O → COC(=O)/C=C/S(C)(=O)=O.Cl

barrier, kJ/mol
COC(=O)CC(Cl)CC(C)=O → COC(=O)/C=C/CC(C)=O.Cl: 237
C=CCC(Cl)CC(=O)OC → C=CC/C=C/C(=O)OC.Cl: 238
COC(=O)CCCl → C=CC(=O)OC.Cl: 254
COC(=O)CC(Cl)C(=O)O → COC(=O)/C=C/C(=O)O.Cl: 263
CC#CC(Cl)CC(=O)OC → CC#C/C=C/C(=O)OC.Cl: 220
COC(=O)CC(Cl)S(C)(=O)=O → COC(=O)/C=C/S(C)(=O)=O.Cl: 267